[1,2] shift of a group, calculated barrier and reaction energy (electronic energies, gas phase; closed-shell steps only)

(barrier, reaction energy; kJ/mol)
CCC(C)C(C)(C)PCBr → C=[PH](Br)C(C)(C)C(C)CC: 189 ± 3, 25 ± 3
CN(C)C1CSCS1 → [CH2-][S+]1CC(N(C)C)S1: 259 ± 9, 174 ± 2
CC(C)(C)C1CSCS1 → [CH2-][S+]1SCC1C(C)(C)C: 261 ± 9, 179 ± 3
c1ccc(C2CSCS2)cc1 → [CH2-][S+]1CC(c2ccccc2)S1: 286 ± 9, 182 ± 3
c1cc(C2CSCS2)ccn1 → [CH2-][S+]1CC(c2ccncc2)S1: 287 ± 9, 182 ± 3
c1csc(C2CSCS2)c1 → [CH2-][S+]1SCC1c1cccs1: 287 ± 9, 180 ± 3